Easiest calculated reactions found for CC(C)/C=C/C#N, by partner (gas phase, electronic energies; relative to separate molecules; closed-shell steps only; ±0.7 kcal/mol)

| partner | products | barrier (kcal/mol) | reaction energy (kcal/mol) |
|---|---|---|---|
| diazomethane | CC(C)[C@H]1CN=N[C@@H]1C#N | 14.9 | -31.5 |
| methylborane | B[C@H](C#N)[C@H](C)C(C)C | 17.5 | -19.4 |
| formic acid | CC(C)/C=C/C(=N)OC=O | 22.8 | -0.3 |
| 1-methoxybutadiene | CO[C@H]1C=CC[C@@H](C(C)C)[C@@H]1C#N | 23.8 | -37.3 |
| furan | CC(C)[C@H]1[C@H](C#N)[C@H]2C=C[C@@H]1O2 | 24.0 | -11.0 |
| methanol | COC(C#N)CC(C)C | 59.2 | -13.4 |